Isomers, calculated energies in kcal/mol (electronic energies, gas phase; best shapes found; ±0.6 kcal/mol)

isomer,energy
CB1CCC(=O)S1,0
B1CCC2(CS2)O1,20
O=C1CC[BH-]2C[S+]21,32
O=CCCB1CS1,38
OC1=CC[BH-]2C[S+]21,47
S=C1CCBCO1,53
O=C=CC[BH-]1C[SH+]1,60
O=CCC[BH-]1C=[S+]1,65

isomer,energy
CC1(C)COC(Cl)C1,0
CC(C)(/C=C/Cl)CO,14
CC(C)(/C=C\Cl)CO,16
CC1(C)COC1CCl,20

isomer,energy
CC1CC(=O)CSN1,0
CC1CC(O)=CSN1,8
CC(N)CC(=O)C=S,10
CC(N)/C=C(\O)C=S,11
C[C@H]1C[C@@](O)(C=S)N1,22

isomer,energy
CC(Br)C(Cl)=C=O,0
C=C(O)/C(Cl)=C/Br,1
OC1=C(Cl)C(Br)C1,3
OC1(Br)CC=C1Cl,7

isomer,energy
C=C(CC=O)/C(C)=C/C,0
C=C1CC(=O)C1(C)CC,1
C=C(CC)C(=C)CC=O,2
CC[C@]1(C)C(=O)[C@@H]2C[C@@H]21,7
C=C1C=C(O)C1(C)CC,12

isomer,energy
CC#C/C(C)=C(/N)C(=O)[SiH3],0
CC1=C=C(C)C(N)=C([SiH3])O1,20
CC1=C=C(C)C(=N)C([SiH3])O1,27

isomer,energy
CP1CC[C@H](O)[C@H](F)O1,0
CP(F)CCC(O)C=O,1
CP1CC[C@H](O)[C@@H](F)O1,1
CPCCC(O)C(=O)F,12
CPCC[C@H]1O[C@]1(O)F,38

isomer,energy
N/N=C(\N)C(=O)NCO,0
N=C(NN)C(=O)NCO,7
N/N=C(/N)C(=O)NCO,8
NNC1(N)OCNC1=O,15
NNC1(N)OCN=C1O,23
C=NC(=O)C(N)(O)NN,29

isomer,energy
CC(=O)C/N=C(\C)C(C)C,0
C/C(O)=C\N=C(/C)C(C)C,5
C=C(/N=C/C(C)O)C(C)C,11

isomer,energy
O=C=NSC(O)(Br)CS,0
O=C=NSCC(O)(S)Br,2
O=C=NS[C@H](O)[C@@H](S)Br,5